Calculated relative energies of isomers, kcal/mol (gas phase, electronic energies; best shapes found; machine-learned potential, ±0.6 kcal/mol)

isomer,energy
C/C=C/C1=NCCS1,0.0
C/C=C\C1=NCCS1,3.1
CC=C=C1NCCS1,28.8
C=NC(=C=CC)SC,46.2
CC=C=C=NCCS,48.7
CC=C=C1[NH2+]C[CH-]S1,98.5

---

isomer,energy
N=C(CO)C(=O)F,0.0
NC1(F)COC1=O,3.2
NC1(C(=O)F)CO1,13.0
N=C1COC1(O)F,20.4
NC1=COC1(O)F,32.0